Calculated reaction path (gas phase, electronic energies; machine-learned potential, ±2 kJ/mol)

C[C@@H]1B(N)[C@]1(C)O → C=CC(C)(O)BN

Start (Å)
C -0.4 -0.1 2.1
C -0.7 -0.2 0.6
B 0.2 -1.0 -0.3
N 0.8 -2.2 -0.6
C 0.2 0.5 -0.4
C -0.6 1.3 -1.5
O 1.2 1.3 0.2
H -0.9 -0.8 2.7
H -0.7 0.9 2.5
H 0.7 -0.2 2.3
H -1.8 -0.2 0.4
H 1.6 -2.3 -1.3
H 0.6 -3.1 -0.2
H -1.0 2.2 -1.1
H -1.4 0.7 -1.9
H 0.1 1.5 -2.4
H 2.0 1.3 -0.4

Saddle point (Å), 132 kJ/mol above the start
C -0.1 -0.2 1.9
C -0.9 0.1 0.7
B 0.4 -0.7 0.2
N 0.4 -2.1 -0.2
C 0.0 0.8 -0.2
C -0.5 1.0 -1.6
O 0.7 1.9 0.3
H -0.5 -1.0 2.5
H 0.4 0.6 2.4
H 1.1 -0.5 1.3
H -1.9 -0.3 0.5
H 1.3 -2.4 -0.7
H -0.4 -2.5 -0.6
H -1.2 1.8 -1.7
H -1.1 0.1 -2.0
H 0.3 1.1 -2.3
H 1.6 1.9 -0.1

Product (Å), -63 kJ/mol from the start
C -1.0 0.5 2.3
C -0.9 -0.1 1.1
B 1.1 -0.8 -0.3
N 1.0 -1.7 -1.3
C 0.1 0.4 -0.0
C -0.7 0.7 -1.3
O 0.8 1.6 0.3
H -1.7 0.1 3.0
H -0.4 1.4 2.5
H 2.1 -0.9 0.5
H -1.5 -1.0 0.8
H 1.7 -2.5 -1.4
H 0.3 -1.7 -2.0
H -1.4 1.6 -1.1
H -1.3 -0.1 -1.6
H -0.1 1.0 -2.1
H 1.5 1.3 1.0

Changing bonds at start, saddle and product (Å; atoms numbered as listed): C1–H10 1.09, 1.40, 3.77; C2–B3 1.53, 1.62, 2.50; B3–H10 2.77, 1.32, 1.20